Computed reactions, easiest found (electronic energies, gas phase; products apart; from a machine-learned potential, ±0.6 kcal/mol)

# CN1CBC(F)(N=N)C1
- C[N+]1=C[BH2-]C(F)(N=N)C1: ΔE -6.4 kcal/mol, barrier 5.9 kcal/mol
- CN1CBC(F)C1.N#N: ΔE -50.3 kcal/mol, barrier 29.7 kcal/mol